Computed activation energies (gas phase, electronic energies; relative to separate molecules; closed-shell steps only; machine-learned potential)

{"reactant": "COC/[NH+]=C/OC(F)(F)F", "reactions_kcal_mol": [{"product": "C[OH+]C/N=C/OC(F)(F)F", "barrier": 33.3, "error": 0.7, "type": "[1,3] hydrogen shift"}, {"product": "C=O.C=[NH+]COC(F)(F)F", "barrier": 34.5, "error": 0.7, "type": "loss of formaldehyde"}, {"product": "C#N.C=[OH+].CF.O=C(F)F", "barrier": 93.5, "error": 0.7}, {"product": "C=O.FC(F)(F)OC1C[NH2+]1", "barrier": 97.7, "error": 0.8, "type": "loss of formaldehyde"}]}
{"reactant": "CNC(=O)/C(F)=C(C)\\N=N\\N", "reactions_kcal_mol": [{"product": "CN/C(O)=C(F)/C(C)=N\\N=N", "barrier": 32.6, "error": 0.8, "type": "[1,7] hydrogen shift"}, {"product": "CNC(=O)/C(F)=C(/C)NN=N", "barrier": 45.3, "error": 0.8, "type": "[1,3] hydrogen shift"}, {"product": "C\\N=C1/O/C1=C(C)\\N=N\\N.F", "barrier": 73.1, "error": 0.8, "type": "loss of hydrogen fluoride"}, {"product": "C=N.CC(/N=N/N)=C(\\F)C=O", "barrier": 95.6, "error": 0.8}, {"product": "CN[C@@]1(N)O[C@]1(F)C1(C)N=N1", "barrier": 98.7, "error": 0.8}, {"product": "C=N.CC(/N=N/N)=C(\\F)[C]O", "barrier": 108.2, "error": 0.8}]}
{"reactant": "C=C[C@@H](S)C[C@@H](C)C(=C)C", "reactions_kcal_mol": [{"product": "CC1=C(C)C[C@H](S)[C@@H](C)C1", "barrier": 53.2, "error": 0.7}, {"product": "C=C(C)C(C)C.C=CC=S", "barrier": 79.3, "error": 0.7}, {"product": "C.C#C[C@H](C)C[C@H](S)C=C", "barrier": 122.6, "error": 0.7, "type": "loss of methane"}]}
{"reactant": "SC(Br)N1CCC1", "reactions_kcal_mol": [{"product": "Br.S=CN1CCC1", "barrier": 10.7, "error": 0.5, "type": "loss of hydrogen bromide"}, {"product": "[S-]C(Br)[NH+]1CCC1", "barrier": 33.2, "error": 0.5, "type": "[1,3] hydrogen shift"}, {"product": "S/C=N/CCCBr", "barrier": 56.0, "error": 0.5}]}
{"reactant": "Cn1[c-][n+](C)cc1CC(=O)O", "reactions_kcal_mol": [{"product": "Cc1nc(CC(=O)O)cn1C", "barrier": 59.8, "error": 0.8, "type": "[1,2] shift of a group"}, {"product": "CN1[C]C(CC(=O)O)N(C)[C]1", "barrier": 66.7, "error": 0.8, "type": "[1,2] hydrogen shift"}, {"product": "Cn1[c-][n+](C)cc1C=C(O)O", "barrier": 74.7, "error": 0.8, "type": "[1,3] hydrogen shift"}, {"product": "Cn1[c-][n+](C)cc1C=C=O.O", "barrier": 75.5, "error": 0.8, "type": "loss of water"}]}
{"reactant": "CC(C)C(O)(F)N=O", "reactions_kcal_mol": [{"product": "CC(C)C(=O)F.N=O", "barrier": 37.7, "error": 0.6}, {"product": "CC(C)C(=O)N=O.F", "barrier": 48.9, "error": 0.6, "type": "loss of hydrogen fluoride"}, {"product": "CC(C)=C(O)N=O.F", "barrier": 59.4, "error": 0.6, "type": "loss of hydrogen fluoride"}, {"product": "CCC.O=NC(=O)F", "barrier": 92.8, "error": 0.6}]}
{"reactant": "C=C1[C@@H](C(O)=S)[C@@]1(C)S", "reactions_kcal_mol": [{"product": "C/C(S)=C1\\C=C(O)SC1", "barrier": 25.6, "error": 2.1, "type": "[3,5] sigmatropic shift"}, {"product": "C=C(/C=C(\\O)S)C(C)=S", "barrier": 26.4, "error": 0.6}, {"product": "C=C1[C@@H](C(=O)S)[C@@]1(C)S", "barrier": 29.4, "error": 0.6, "type": "[1,3] hydrogen shift"}, {"product": "C=C(S)C(=C)/C=C(\\O)S", "barrier": 36.9, "error": 0.6}, {"product": "C#CC(C)(S)/C=C(/O)S", "barrier": 45.5, "error": 0.7}]}
{"reactant": "C[C@@H]([SiH3])[C@@H]1SC[C@](C)(F)[C@H]1C", "reactions_kcal_mol": [{"product": "C[C@H]1[C@H]([C@@H](C)[SiH2]F)SC[C@H]1C", "barrier": 64.1, "error": 0.8}]}
{"reactant": "CC(=O)C(C)CF", "reactions_kcal_mol": [{"product": "C=C(C)C(C)=O.F", "barrier": 60.2, "error": 0.5, "type": "loss of hydrogen fluoride"}, {"product": "C/C(O)=C(\\C)CF", "barrier": 67.2, "error": 0.5, "type": "[1,3] hydrogen shift"}, {"product": "C=C(O)C(C)CF", "barrier": 69.0, "error": 0.5, "type": "[1,3] hydrogen shift"}, {"product": "C/C(O)=C(/C)CF", "barrier": 69.7, "error": 0.5, "type": "[1,3] hydrogen shift"}, {"product": "C[C@@H]1[C@@H](F)[C@]1(C)O", "barrier": 77.4, "error": 0.5}, {"product": "C=CCF.CC=O", "barrier": 87.2, "error": 0.6, "type": "loss of acetaldehyde"}, {"product": "CCC(F)C(C)=O", "barrier": 88.2, "error": 0.5}, {"product": "C=C=O.CCCF", "barrier": 89.9, "error": 0.5, "type": "loss of ketene"}, {"product": "C.CC(=C=O)CF", "barrier": 90.1, "error": 0.5, "type": "loss of methane"}]}
{"reactant": "N=NC[C@@H](O)S[C@H](S)Cl", "reactions_kcal_mol": [{"product": "N=NCC(O)S.S=CCl", "barrier": 46.1, "error": 0.6}, {"product": "C[C@@H](O)S[C@H](S)Cl.N#N", "barrier": 54.5, "error": 2.1, "type": "loss of nitrogen"}]}
{"reactant": "NC1C=C(N=C=O)CC(=O)C1", "reactions_kcal_mol": [{"product": "C=C(N)/C=C(\\CC=O)N=C=O", "barrier": 60.7, "error": 0.8}, {"product": "O=C=N[C@@H]1CC(=O)C[C@H]2N[C@@H]12", "barrier": 84.5, "error": 0.8}, {"product": "N[C@@H]1[C@H]2C(=O)C/C(=N/C=O)[C@@H]12", "barrier": 95.6, "error": 0.8}, {"product": "NC1C=C2C=C(C1)OC(=O)N2", "barrier": 114.3, "error": 0.8}]}
{"reactant": "CC(CN)N=O.ClC1=C(Br)OC1", "reactions_kcal_mol": [{"product": "C[C@@H](CN)NO[C@]1(Br)OC=C1Cl", "barrier": 32.9, "error": 0.9, "type": "addition"}, {"product": "C/C(CN)=N/O[C@@]1(Cl)CO[C@@H]1Br", "barrier": 35.0, "error": 0.8, "type": "addition"}]}